Isomers by computed energy, eV (gas phase, electronic energies; best shapes found; machine-learned potential, ±0.03 eV)

isomer,energy
C=C1[C@H](O)CC[C@H]1Br,0.00
BrC1C=COCCC1,0.28
BrC1=CCCCOC1,0.48
OCCCC=C=CBr,1.46
C#CC(Br)CCCO,1.46
OCCCC1C=C1Br,2.32
OC[C@H]1C[C-]2[Br+][C@H]2C1,3.02

---

isomer,energy
CC(C)=NCOC=O,0.00
C=NC(C)(C)OC=O,0.07
CC(C)(O)/N=C\C=O,0.60

---

isomer,energy
O=C1CCC(Br)CCN1,0.00
C=CC(Br)CCC(N)=O,0.50
C[C@H]1OC(N)=CC[C@H]1Br,0.88
N=C1CCC(Br)CCO1,0.93
C=CC(Br)CCC(=N)O,1.04
NC1CCC(Br)=CCO1,1.45
C=CC(Br)C/C=C(/N)O,1.57

---

isomer,energy
C/C=C1\OCCCP1C,0.00
C=CCP(C)C(=O)CC,0.03
C=CCO/C(CC)=P/C,0.98